Loss of methane, calculated reaction energy and barrier (gas phase, electronic energies; products apart; closed-shell steps only; machine-learned potential)

reaction energy, barrier in kcal/mol
CBCC(Cl)C#N | B=CC(Cl)C#N.C | +49 ± 1 | 61 ± 1
C[C@H]1OC[Si@]1(C)O | C.CC1OC[Si]1=O | +40 ± 1 | 66 ± 1
CC[C@](C)(N)[C@](C)(O)CO | C.CC[C@](C)(N)[C@@H](O)C=O | +13 ± 1 | 82 ± 1
C/N=C(\C)C(C)(O)OC | C.C/N=C(\C)C(=O)OC | +2 ± 1 | 87 ± 1
CC[C@](C)(N)[C@](C)(O)CO | C.CCC(=N)C(C)(O)CO | +12 ± 1 | 88 ± 2
CC/C=C1\C[C@H]1[C@H](C)O | C.CC/C=C1\CC1C=O | +9 ± 1 | 88 ± 1
CCC1(C)NC=C1C | C.CCC1=NC=C1C | +44 ± 1 | 90 ± 1
CC(C)[Si](C)(C)C | C.C=[Si](C)C(C)C | +51 ± 1 | 93 ± 1
CCC1(C)N/C1=C\Cl | C.CCC1=NC/1=C\Cl | +25 ± 1 | 93 ± 1
CNC[C@](C)(OC)O[C@@H](C)O | C.CNCC(C)(OC)OC=O | +4 ± 1 | 97 ± 1
CN/C(C)=N/C#N | C.CN=C=NC#N | +33 ± 1 | 99 ± 1
COCC(C)(N)C(C)(O)O | C.CC(O)(O)C(C)(N)C=O | 0 ± 1 | 113 ± 1